Computed activation energies (gas phase, electronic energies; relative to separate molecules; closed-shell steps only; machine-learned potential)

NC1NN=C=C1F
* N#CC(N)(F)C=N, Ea = 19 ± 2 kcal/mol
* N#C[C@@]1(F)N[C@H]1N, Ea = 20 ± 2 kcal/mol  ([1,3] shift of a group)
* N#CC(F)C(=N)N, Ea = 20 ± 2 kcal/mol
* N#C[C@@]1(F)N[C@@H]1N, Ea = 32 ± 2 kcal/mol  ([1,3] shift of a group)

CCO.N=CCO
* CCOC(N)CO, Ea = 40 ± 1 kcal/mol  (addition)
* NC(CO)CCO, Ea = 86 ± 1 kcal/mol  (addition)

O=C(CO)SN=C=S
* N#CSOC(=S)CO, Ea = 49 ± 1 kcal/mol  ([3,3] sigmatropic shift)
* C=O.S=C=NS.[C-]#[O+], Ea = 54 ± 1 kcal/mol
* OC1(SN=C=S)CO1, Ea = 58 ± 1 kcal/mol
* O/C=C(/O)SN=C=S, Ea = 75 ± 1 kcal/mol  ([1,3] hydrogen shift)
* O=C(O)CSN=C=S, Ea = 79 ± 1 kcal/mol
* O=C1CO[SH+][C-]=NS1, Ea = 90 ± 1 kcal/mol

C#CC1=CC=NS1.O=C1C(=O)N1O
* C#CC1(ON2C(=O)C2=O)CC=NS1, Ea = 43 ± 1 kcal/mol  (addition)

CP[C@@H]1SN[C@@H]1O
* CPC(C=O)SN, Ea = 39 ± 1 kcal/mol

C1=CCC=C1.N=COC(F)(F)F
* FC(F)(F)O[C@@H]1N[C@H]2C=C[C@@H]1C2, Ea = 23 ± 1 kcal/mol  ([4+2] cycloaddition)
* N=C(OC(F)(F)F)C1C=CCC1, Ea = 41 ± 1 kcal/mol  (addition)
* FC(F)(F)OCNC1C=CC=C1, Ea = 46 ± 1 kcal/mol  (addition)
* FC(F)(F)O/C=N/C1C=CCC1, Ea = 51 ± 1 kcal/mol  (addition)

Cc1ccc(C=N)cc1.[N-]=[N+]=N
* Cc1ccc(C(N)N=[N+]=[N-])cc1, Ea = 9 ± 1 kcal/mol  (addition)
* Cc1ccc(C2NN=NN2)cc1, Ea = 25 ± 1 kcal/mol  ([3+2] cycloaddition)
* CC1=CC=C(C=N)[C@@H]2NN=N[C@H]12, Ea = 33 ± 1 kcal/mol  ([3+2] cycloaddition)
* CC1=C[C@@H]2NN=N[C@]2(C=N)C=C1, Ea = 37 ± 1 kcal/mol  ([3+2] cycloaddition)
* C[C@@]12C=CC(C=N)=C[C@@H]1N=NN2, Ea = 38 ± 1 kcal/mol  ([3+2] cycloaddition)
* CC1=CCC(C=N)(N=[N+]=[N-])C=C1, Ea = 44 ± 1 kcal/mol  (addition)
* CC1=C[C@@H](N=[N+]=[N-])[C@H](C=N)C=C1, Ea = 47 ± 1 kcal/mol  (addition)

BO.N=CC1CC1
* BOC(N)C1CC1, Ea = 33 ± 1 kcal/mol  (addition)
* N=CCCCBO, Ea = 51 ± 1 kcal/mol
* BOC=N.C1CC1, Ea = 89 ± 1 kcal/mol

CO.N=CS
* COC(N)S, Ea = 42 ± 1 kcal/mol  (addition)
* COC=N.S, Ea = 51 ± 1 kcal/mol

CN.N=CC(N)=O
* CNC(N)C(N)=O, Ea = 33 ± 1 kcal/mol  (addition)
* C=[NH2+].N/C=C(\N)[O-], Ea = 48 ± 2 kcal/mol  (hydrogen transfer between molecules)

CCC(C)(C)C(=O)CON
* C=C(O)C(C)(C)CC.N=O, Ea = 49 ± 1 kcal/mol
* CCC(C)(C)C(=O)C=O.N, Ea = 59 ± 1 kcal/mol  (loss of ammonia)
* CCC(C)(C)/C(O)=C\ON, Ea = 66 ± 1 kcal/mol  ([1,3] hydrogen shift)

COSONOCN
* CO[S+]=O.NCN[O-], Ea = 31 ± 1 kcal/mol
* CO[S-].NCO[NH+]=O, Ea = 37 ± 2 kcal/mol  (dissociation)
* COS[NH+]([O-])OCN, Ea = 39 ± 2 kcal/mol  ([1,2] shift of a group)